[R]C=NO ([1,3] hydrogen shift): calculated barriers against R (gas phase, electronic energies; closed-shell steps only; lowest routes found; from a machine-learned potential)

R = tert-butyl: CC(C)(C)/C=N/O → CC(C)(C)CN=O

R,barrier / kcal/mol,reaction energy / kcal/mol
dihydroxyboryl,71.9 ± 0.4,14.2 ± 0.4
H,74.7 ± 0.2,12.9 ± 0.2
2-oxopropyl,75.2 ± 0.5,13.6 ± 0.5
trifluoromethoxy,75.8 ± 0.6,14.8 ± 0.6
carbamoyl,75.8 ± 0.4,17.1 ± 0.4
2-furyl,76.2 ± 0.6,17.8 ± 0.6
4-(trifluoromethyl)phenyl,76.2 ± 0.9,18.9 ± 0.9
methylthio,76.3 ± 0.3,16.8 ± 0.3
tert-butyl,76.3 ± 0.5,15.7 ± 0.5
4-methoxyphenyl,76.4 ± 0.8,18.9 ± 0.8
difluoromethyl,76.6 ± 0.4,15.1 ± 0.4
isopropyl,76.7 ± 0.4,15.4 ± 0.4
ethyl,76.8 ± 0.3,15.8 ± 0.3
cyanomethyl,76.8 ± 0.4,14.4 ± 0.4
methyl,77.1 ± 0.3,15.8 ± 0.3
amino,78.9 ± 0.3,20.3 ± 0.3
methoxy,80.9 ± 0.4,21.2 ± 0.3